Computed reactions and their energies (gas phase, electronic energies; products apart, ions in contact; closed-shell steps only; machine-learned potential, ±0.6 kcal/mol)

reaction, reaction energy (kcal/mol)
CSC(C)([O-])C#N>>CSC(C)=O.[C-]#N,3
CSC(C)([O-])C#N>>COC(C)([S-])C#N,0
C=COC(C)(N)NC>>C/N=C(\C)N.CC=O,0
C=COC(C)(N)NC>>C=COC(C)=N.CN,13
C=COC(C)(N)NC>>C=CNC.CC(N)=O,-8
C=COC(C)(N)NC>>C/N=C(\C)N.C=CO,9
CC(=S)[C@]1(C)C[C@H](O)[C@H]1C>>CC1=C(C)C(O)C1.CC=S,28
CC(=S)[C@]1(C)C[C@H](O)[C@H]1C>>CC(=S)C(C)(C)C(C)C=O,-9
CC(=S)[C@]1(C)C[C@H](O)[C@H]1C>>CCC(C)(CC=O)C(C)=S,-8
C=C(C)C1=C(C)OCC1>>CC1=C2CCOC2(C)C1,24
C=C(C)C1=C(C)OCC1>>C=C(C)/C(=C/C)C(C)=O,0
C=C(C)C1=C(C)OCC1>>C=C=C(CCO)C(=C)C,28
C=C(C)C1=C(C)OCC1>>C.C=C=C1CCOC1=C,37
CCC(Cl)C1=C[SiH2]C=C1>>CCC(Cl)C1=CC=[SiH]C1,18
CCC(Cl)C1=C[SiH2]C=C1>>CCC(Cl)C1=CC[SiH]=C1,19
CCC(Cl)C1=C[SiH2]C=C1>>C/C=C/C1=C[SiH2]C=C1.Cl,15
CCC(Cl)C1=C[SiH2]C=C1>>Cl[C@H]1CC[C@@H]2[SiH2]CC=C12,-11
CCC(Cl)C1=C[SiH2]C=C1>>Cl[C@H]1CC[C@H]2[SiH2]CC=C12,-11
CC(O)C(C)(C)O>>C=CC(C)(C)O.O,17
CC(O)C(C)(C)O>>C=C(C)C(C)O.O,17
CC(O)C(C)(C)O>>CC(C)=C(C)O.O,14
CC(O)C(C)(C)O>>C.CC(=O)C(C)O,8
CC(O)C(C)(C)O>>CC(=O)C(C)(C)O.[H][H],21
CC(O)C(C)(C)O>>C.CC(C)(O)C=O,12
C[C@]12C[C@](O)(F)S[C@H]1O2>>C[C@]12CC(=O)S[C@H]1O2.F,-3
C[C@]12C[C@](O)(F)S[C@H]1O2>>C[C@@]1(CC(=O)F)O[C@@H]1S,-3
C[C@]12C[C@](O)(F)S[C@H]1O2>>C=C(C)C(O)SC(=O)F,-11
C[C@]12C[C@](O)(F)S[C@H]1O2>>C[C@]1(C=O)C[C@](O)(F)S1,-8
C[C@]12C[C@](O)(F)S[C@H]1O2>>C[C@H]1S[C@@](O)(F)CC1=O,-24
C[C@]12C[C@](O)(F)S[C@H]1O2>>CC1=C[C@](O)(F)S[C@H]1O,-12
C=C=C(N(C)Br)N(C)CCl>>Br.C#C/C(=N\C)N(C)CCl,-10
C=C=C(N(C)Br)N(C)CCl>>C#C/C(NC)=[N+](/C)CCl.[Br-],-15
C=C=C(N(C)Br)N(C)CCl>>C=C=C(Cl)N(C)Br.C=NC,27
C#C[C@H](SC)[C@H](C=C)SBC>>C=C[C@@H]1SB(C)C=C[C@@H]1SC,-47
C#C[C@H](SC)[C@H](C=C)SBC>>CBSC1C=CC[C-]2C1[S+]2C,18
C#C[C@H](SC)[C@H](C=C)SBC>>C=C[C@@]1(SBC)C(=C)[C@@H]1SC,1
CC1=C(F)C(C(C)C)NCC1>>CC1=C(F)C(C(C)C)[NH2+][CH-]C1,62
CC1=C(F)C(C(C)C)NCC1>>CC1=C=C(C(C)C)NCC1.F,45
CC1=C(F)C(C(C)C)NCC1>>CC1=C(F)C=NCC1.CCC,17
CC1=C(F)C(C(C)C)NCC1>>C=NC(C(F)=C(C)C)C(C)C,17
C#CC1(C)COC1=C=CC>>CC1=C=CC(C)C#COC1,5
C#CC1(C)COC1=C=CC>>C#CC(=C)C.CC=C=C=O,3
OCC#CC=S>>OC=C=C=CS,4
OCC#CC=S>>SC=C=C1CO1,21
OCC#CC=S>>C=C=C=C=S.O,11
OCC#CC=S>>C=C=C(O)C=S,-11
OCC#CC=S>>C=C=C=CSO,14
OCC#CC=S>>C#CC=S.C=O,21